Easiest reactions found, calculated (electronic energies, gas phase; products apart; ±3 kJ/mol)

reaction, barrier, reaction energy (kJ/mol)
CC(C)[C@@H]1CN=C[C@H]1N=O>>CC(C)C1=CC=NC1.N=O  179  85
CC(C)[C@@H]1CN=C[C@H]1N=O>>CC(C)=CC/N=C\C=N\O  199  20
CC(C)[C@@H]1CN=C[C@H]1N=O>>CC(C)C1CN=C/C1=N\O  237  -77